Computed barriers and reaction energies (electronic energies, gas phase; relative to separate molecules; ±2 kJ/mol)

C=[C:2]=[CH:1]N(C)C.[SH2:3] → C=[CH:2][CH:1](N(C)C)[SH:3] (addition): broken S3-H4; formed C1-S3, C2-H4; reaction energy -123 kJ/mol; Ea = 62 kJ/mol

CN(C)C=[C:1]=[CH2:2].[SH2:3] → CN(C)/C=[C:1](\[CH3:2])[SH:3] (addition): broken S3-H4; formed C1-S3, C2-H4; reaction energy -137 kJ/mol; Ea = 210 kJ/mol

C=[C:2]=[CH:1]N(C)C.[SH2:3] → C=[C:2]([CH2:1]N(C)C)[SH:3] (addition): broken S3-H4; formed C1-H4, C2-S3; reaction energy -142 kJ/mol; Ea = 222 kJ/mol